Addition: 15 computed examples (gas phase, no zero-point energy; relative to separate molecules; closed-shell steps only; from a machine-learned potential)

reaction energy, barrier in kcal/mol
- CP(C)CN=C=O.Cl → CP(C)CNC(=O)Cl: -15.9 ± 0.6, 20.2 ± 0.6
- CS(=O)(=O)CN=C=O.O=[O+][O-] → CS(=O)(=O)C(N=C=O)OOO: -44.4 ± 0.9, 24.5 ± 2.2
- C=CN(C)C.N#CCN=C=O → CC(C(=O)/N=C\C#N)N(C)C: -8.2 ± 0.8, 31.9 ± 0.8
- C1=CCC=C1.O=C=NCCCO → O=C(/N=C\CCO)C1CC=CC1: -8.7 ± 0.8, 33.0 ± 0.8
- NO.O=C=NCCl → NO/C(O)=N\CCl: -4.9 ± 0.5, 41.7 ± 0.5
- CCCN=C=O.OO → CCC/N=C(/O)OO: 2.5 ± 0.6, 42.2 ± 0.6
- O=C=NCO.c1cc[nH]c1 → O=C(/N=C/O)C1C=CNC1: -0.5 ± 0.7, 43.2 ± 0.7
- C#N.O=C=NCc1ccc(Cl)cc1 → N=CC(=O)/N=C\c1ccc(Cl)cc1: 3.5 ± 0.9, 43.4 ± 0.9
- C#N.C=C(C)CN=C=O → C=NCC(=C)CN=C=O: 0.5 ± 0.6, 44.8 ± 0.7
- C#CCN=C=O.NO → C=C(CN=C=O)ON: -34.9 ± 0.6, 47.3 ± 0.6
- C#N.O=C=NCC(F)F → N=CC(=O)/N=C\C(F)F: 11.1 ± 0.6, 47.5 ± 0.6
- C=CN(C)C.CN=C=O → CN(C)CCCN=C=O: -21.8 ± 0.6, 72.0 ± 2.1
- C=P(C)(C)C.CCN=C=O → C=P(C)(C)CN(C=O)CC: -6.8 ± 0.7, 73.9 ± 2.2
- CN(C)C.N#CCCN=C=O → CN(C)C/C(O)=N\CCC#N: -7.7 ± 0.8, 78.2 ± 0.8
- C=CC=C.O=C=NCC1CO1 → C=C[C@H](C)[C@@H](N=C=O)[C@H]1CO1: -23.4 ± 0.8, 83.7 ± 0.8